Calculated reactions, lowest barriers found (gas phase, no zero-point energy; products apart; closed-shell steps only; machine-learned potential)

reactant: CC#CC(C)(C)C(=O)S
product: CC#CC(C)(C)C(O)=S
reaction energy: 4.2 ± 0.6 kcal/mol
barrier: 33.2 ± 0.6 kcal/mol

reactant: CC#CC(C)(C)C(=O)S
product: CC=C=C(C)C.O=C=S
reaction energy: -5.5 ± 0.7 kcal/mol
barrier: 37.3 ± 0.6 kcal/mol

reactant: CC#CC(C)(C)C(=O)S
product: CC#CC(C)C.O=C=S
reaction energy: -6.0 ± 0.6 kcal/mol
barrier: 71.0 ± 0.6 kcal/mol

reactant: CC#CC(C)(C)C(=O)S
product: CC1=C=C(C)C(C)(S)O1
reaction energy: 37.9 ± 0.6 kcal/mol
barrier: 77.8 ± 0.6 kcal/mol

---

reactant: C=CC(F)(CC)C(C)=N
product: C/C=C(\F)CC.CC#N
reaction energy: 3.4 ± 0.6 kcal/mol
barrier: 46.9 ± 0.6 kcal/mol

reactant: C=CC(F)(CC)C(C)=N
product: C/C=C(\F)C(C)=N.C=C
reaction energy: 23.5 ± 0.6 kcal/mol
barrier: 61.4 ± 0.6 kcal/mol

reactant: C=CC(F)(CC)C(C)=N
product: C=C/C(=C\C)C(C)=N.F
reaction energy: 12.5 ± 0.7 kcal/mol
barrier: 61.6 ± 0.6 kcal/mol

reactant: C=CC(F)(CC)C(C)=N
product: C=C[C@]1(CC)N[C@]1(C)F
reaction energy: 15.7 ± 0.6 kcal/mol
barrier: 69.0 ± 0.7 kcal/mol

reactant: C=CC(F)(CC)C(C)=N
product: C=C=C(CC)C(C)=N.F
reaction energy: 22.2 ± 0.6 kcal/mol
barrier: 70.0 ± 0.6 kcal/mol

reactant: C=CC(F)(CC)C(C)=N
product: C=CC(F)(CC)C(=C)N
reaction energy: 4.9 ± 0.6 kcal/mol
barrier: 70.1 ± 0.6 kcal/mol

reactant: C=CC(F)(CC)C(C)=N
product: C/C=C(\F)CC.C=C=N
reaction energy: 31.2 ± 0.6 kcal/mol
barrier: 75.4 ± 0.6 kcal/mol

reactant: C=CC(F)(CC)C(C)=N
product: CC[C@]1(F)C(C)=N[C@H]1C
reaction energy: 4.0 ± 0.6 kcal/mol
barrier: 87.6 ± 0.7 kcal/mol

reactant: C=CC(F)(CC)C(C)=N
product: C=CC(F)CC.CC#N
reaction energy: 7.4 ± 0.6 kcal/mol
barrier: 99.2 ± 0.7 kcal/mol

reactant: C=CC(F)(CC)C(C)=N
product: C.C=CC(F)(C#N)CC
reaction energy: 10.4 ± 0.6 kcal/mol
barrier: 101.5 ± 0.6 kcal/mol

---

reactant: CCO[C@H]1O[C@H]1CC
product: CCOCC(=O)CC
reaction energy: -19.0 ± 0.3 kcal/mol
barrier: 52.4 ± 0.3 kcal/mol

reactant: CCO[C@H]1O[C@H]1CC
product: C/C=C\C(O)OCC
reaction energy: -11.0 ± 0.3 kcal/mol
barrier: 61.1 ± 0.3 kcal/mol

reactant: CCO[C@H]1O[C@H]1CC
product: CCCC(=O)OCC
reaction energy: -41.0 ± 0.3 kcal/mol
barrier: 65.3 ± 2.0 kcal/mol

---

reactant: CC(C)C(C)CBr
product: Br.C=C(C)C(C)C
reaction energy: 19.4 ± 0.5 kcal/mol
barrier: 55.4 ± 0.5 kcal/mol

reactant: CC(C)C(C)CBr
product: CC(C)CC(C)Br
reaction energy: -2.3 ± 0.5 kcal/mol
barrier: 66.4 ± 0.6 kcal/mol

reactant: CC(C)C(C)CBr
product: CCC(Br)C(C)C
reaction energy: -1.9 ± 0.5 kcal/mol
barrier: 67.8 ± 0.5 kcal/mol

reactant: CC(C)C(C)CBr
product: Br.C[C@H]1CC[C@@H]1C
reaction energy: 23.9 ± 0.5 kcal/mol
barrier: 80.1 ± 0.5 kcal/mol

reactant: CC(C)C(C)CBr
product: CC(C)C(C)(C)Br
reaction energy: -3.2 ± 0.5 kcal/mol
barrier: 86.6 ± 2.1 kcal/mol

---

reactant: CC1(C)PC1N
product: CC(C)(P)C=N
reaction energy: -2.6 ± 0.4 kcal/mol
barrier: 38.4 ± 2.0 kcal/mol

reactant: CC1(C)PC1N
product: C=C(C)C(N)P
reaction energy: 4.3 ± 0.4 kcal/mol
barrier: 58.0 ± 0.4 kcal/mol

reactant: CC1(C)PC1N
product: CC(=P)C(C)N
reaction energy: 1.1 ± 0.4 kcal/mol
barrier: 59.9 ± 0.4 kcal/mol

---

reactant: N#C[C@]1(Br)[C@H](CF)C[C@@H]1N
product: N=C=C(Br)C(CF)CC=N
reaction energy: 22.1 ± 0.7 kcal/mol
barrier: 39.3 ± 0.7 kcal/mol

reactant: N#C[C@]1(Br)[C@H](CF)C[C@@H]1N
product: N=C=C(Br)C(N)C/C=C/F
reaction energy: 25.6 ± 0.7 kcal/mol
barrier: 61.5 ± 0.7 kcal/mol

reactant: N#C[C@]1(Br)[C@H](CF)C[C@@H]1N
product: Br.N#CC1=C(CF)CC1N
reaction energy: 20.6 ± 0.7 kcal/mol
barrier: 62.3 ± 2.1 kcal/mol

reactant: N#C[C@]1(Br)[C@H](CF)C[C@@H]1N
product: C=C1C[C@H](N)[C@]1(Br)C#N.F
reaction energy: 13.3 ± 0.7 kcal/mol
barrier: 67.0 ± 0.7 kcal/mol

reactant: N#C[C@]1(Br)[C@H](CF)C[C@@H]1N
product: N#C[C@@]1(Br)[C@@H](N)CC[C@H]1F
reaction energy: -17.8 ± 0.7 kcal/mol
barrier: 86.7 ± 0.7 kcal/mol

---

reactant: CCC/C(C)=C(\O)CBr
product: Br.C=C(O)C(=C)CCC
reaction energy: 18.5 ± 0.7 kcal/mol
barrier: 38.8 ± 0.7 kcal/mol

reactant: CCC/C(C)=C(\O)CBr
product: Br.C=C(O)/C(C)=C/CC
reaction energy: 16.9 ± 0.7 kcal/mol
barrier: 47.0 ± 0.7 kcal/mol

reactant: CCC/C(C)=C(\O)CBr
product: C=C.C=C(C)C(O)CBr
reaction energy: 30.2 ± 0.6 kcal/mol
barrier: 62.4 ± 0.6 kcal/mol

reactant: CCC/C(C)=C(\O)CBr
product: CC/C=C(/C)C(=O)CBr.[H][H]
reaction energy: 26.5 ± 0.6 kcal/mol
barrier: 63.0 ± 0.7 kcal/mol

reactant: CCC/C(C)=C(\O)CBr
product: CCCC(C)=C=CBr.O
reaction energy: 28.7 ± 0.6 kcal/mol
barrier: 80.1 ± 0.6 kcal/mol

reactant: CCC/C(C)=C(\O)CBr
product: C[C@H]1C[C@]1(C)[C@@H](O)CBr
reaction energy: 8.6 ± 0.6 kcal/mol
barrier: 85.4 ± 2.1 kcal/mol

reactant: CCC/C(C)=C(\O)CBr
product: CBr.CCCC(C)=C=O
reaction energy: 19.4 ± 0.6 kcal/mol
barrier: 96.4 ± 0.6 kcal/mol

---

reactant: CC1=CCCOC=C1C
product: CC1=C(C)COCC=C1
reaction energy: 5.3 ± 0.4 kcal/mol
barrier: 37.0 ± 0.4 kcal/mol

reactant: CC1=CCCOC=C1C
product: C=C/C=C(/C)C(C)C=O
reaction energy: 1.6 ± 0.4 kcal/mol
barrier: 54.9 ± 0.4 kcal/mol

reactant: CC1=CCCOC=C1C
product: C/C(C=O)=C(\C)C1CC1
reaction energy: 8.5 ± 0.4 kcal/mol
barrier: 59.7 ± 0.4 kcal/mol

reactant: CC1=CCCOC=C1C
product: C[C@H]1[C@@H]2OCC=C[C@]12C
reaction energy: 13.1 ± 0.4 kcal/mol
barrier: 70.6 ± 0.4 kcal/mol

reactant: CC1=CCCOC=C1C
product: CC1=C(C)[C@H]2OCC[C@H]12
reaction energy: 46.6 ± 0.4 kcal/mol
barrier: 81.7 ± 0.4 kcal/mol

reactant: CC1=CCCOC=C1C
product: C=C(C)/C(C)=C\CC=O
reaction energy: 3.3 ± 0.4 kcal/mol
barrier: 94.4 ± 0.4 kcal/mol